Lowest calculated barriers found (electronic energies, gas phase; products apart; closed-shell steps only)

Start: CC#CC1C=CN(CC)O1

| product | barrier (kJ/mol) | reaction energy (kJ/mol) | kind |
|---|---|---|---|
| CC#CC(=O)C/C=N\CC | 214 ± 9 | -158 ± 3 |  |
| CC#CC(O)/C=C\N=C\C | 237 ± 3 | -130 ± 3 |  |
| CC#CC1C[C]N(CC)O1 | 248 ± 3 | 65 ± 3 | [1,2] hydrogen shift |
| C=C=C1[C@@H]2CN(CC)O[C@H]12 | 285 ± 3 | 86 ± 3 |  |

Start: CC1=C(O)[C@H](C=S)[C@@H]2O[C@H]12

| product | barrier (kJ/mol) | reaction energy (kJ/mol) | kind |
|---|---|---|---|
| CC(=C/C=O)/C(O)=C/C=S | 131 ± 3 | -78 ± 3 |  |

Start: CC1N2CCC1(O)CC2

| product | barrier (kJ/mol) | reaction energy (kJ/mol) | kind |
|---|---|---|---|
| CCN1CCC(=O)CC1 | 328 ± 3 | -24 ± 3 |  |
| CCN1CCC(=O)C1C | 336 ± 3 | -25 ± 3 |  |
| CC1C2=CCN1CC2.O | 395 ± 3 | 294 ± 3 | loss of water |